Computed reactions, easiest found (gas phase, electronic energies; reactants and products apart; closed-shell steps only; machine-learned potential)

reactant: CN1CC1C(N)=O
product: CN1CC1C(=N)O
barrier: 47.8 ± 0.5 kcal/mol
reaction energy: 12.8 ± 0.5 kcal/mol

reactant: CN1CC1C(N)=O
product: C=NC/C=C(/N)O
barrier: 47.9 ± 0.5 kcal/mol
reaction energy: 8.5 ± 0.5 kcal/mol

reactant: CN1CC1C(N)=O
product: CN1C/C1=C(/N)O
barrier: 68.5 ± 0.5 kcal/mol
reaction energy: 39.8 ± 0.5 kcal/mol

reactant: CN1CC1C(N)=O
product: C=NC/C=C(\N)O
barrier: 75.6 ± 0.5 kcal/mol
reaction energy: 10.9 ± 0.5 kcal/mol

reactant: CN1CC1C(N)=O
product: CN1CC1.N=C=O
barrier: 85.6 ± 0.5 kcal/mol
reaction energy: 21.2 ± 0.5 kcal/mol

reactant: CN1CC1C(N)=O
product: N[C@@]1(O)CN2C[C@@H]21
barrier: 90.0 ± 0.5 kcal/mol
reaction energy: 31.2 ± 0.5 kcal/mol

reactant: C/N=C(/C)OC(=S)C#N
product: C=C=NC.N#CC(O)=S
barrier: 28.3 ± 0.6 kcal/mol
reaction energy: 24.8 ± 0.6 kcal/mol

reactant: C/N=C(/C)OC(=S)C#N
product: O=C=S.[C-]#[N+]/C(C)=N\C
barrier: 36.1 ± 0.6 kcal/mol
reaction energy: -8.2 ± 0.6 kcal/mol

reactant: C/N=C(/C)OC(=S)C#N
product: C=N[C@@]1(C)O[C@]1(S)C#N
barrier: 44.0 ± 0.6 kcal/mol
reaction energy: 13.6 ± 0.6 kcal/mol

reactant: C/N=C(/C)OC(=S)C#N
product: C=NC(C)=O.N#CC=S
barrier: 50.8 ± 0.6 kcal/mol
reaction energy: 12.3 ± 0.6 kcal/mol

reactant: C/N=C(/C)OC(=S)C#N
product: CC(=O)N(C)N=C=C=S
barrier: 63.1 ± 2.1 kcal/mol
reaction energy: 26.0 ± 0.6 kcal/mol

reactant: CC=C=C(C)[SiH](C)C
product: C=[SiH]C.CC#CCC
barrier: 61.1 ± 0.6 kcal/mol
reaction energy: 54.6 ± 0.6 kcal/mol

reactant: CC=C=C(C)[SiH](C)C
product: C=C/C=C(/C)[SiH](C)C
barrier: 72.4 ± 0.6 kcal/mol
reaction energy: -9.0 ± 0.6 kcal/mol

reactant: CC=C=C(C)[SiH](C)C
product: C=CC#CC.C[SiH2]C
barrier: 78.0 ± 0.6 kcal/mol
reaction energy: 33.0 ± 0.6 kcal/mol

reactant: CC=C=C(C)[SiH](C)C
product: C=[SiH]C.CC=C=CC
barrier: 88.0 ± 0.6 kcal/mol
reaction energy: 56.6 ± 0.6 kcal/mol

reactant: CC=C=C(C)[SiH](C)C
product: C.C=[SiH]C(C)=C=CC
barrier: 95.5 ± 0.6 kcal/mol
reaction energy: 50.1 ± 0.6 kcal/mol

reactant: CC=C=C(C)[SiH](C)C
product: CC#C[SiH](C)CCC
barrier: 104.5 ± 0.6 kcal/mol
reaction energy: -3.1 ± 0.6 kcal/mol

reactant: C#CCC(C)CNOC
product: C#CCC(C)C=N.CO
barrier: 58.2 ± 0.6 kcal/mol
reaction energy: -20.5 ± 0.6 kcal/mol

reactant: C#CCC(C)CNOC
product: C#CCC(C)NCOC
barrier: 85.8 ± 0.7 kcal/mol
reaction energy: -29.4 ± 0.6 kcal/mol

reactant: CC(O)OC(N)N
product: CC=O.NC(N)O
barrier: 48.4 ± 0.5 kcal/mol
reaction energy: 13.3 ± 0.5 kcal/mol

reactant: CC(O)OC(N)N
product: CC(O)OC=N.N
barrier: 64.7 ± 0.5 kcal/mol
reaction energy: 7.9 ± 0.5 kcal/mol

reactant: CC(O)OC(N)N
product: C=COC(N)N.O
barrier: 65.3 ± 0.5 kcal/mol
reaction energy: 22.0 ± 0.5 kcal/mol

reactant: C=CSNNC.O=C(Br)C1CO1
product: CNNSCCO/C(Br)=C1\CO1
barrier: 56.7 ± 0.8 kcal/mol
reaction energy: 15.7 ± 0.8 kcal/mol

reactant: C=CSNNC.O=C(Br)C1CO1
product: CNNS[C@@H]1CO[C@H](C(=O)Br)C1
barrier: 74.7 ± 2.2 kcal/mol
reaction energy: -46.5 ± 0.8 kcal/mol